Computed activation energies (electronic energies, gas phase; from a machine-learned potential, ±0.6 kcal/mol)

Start: C[C@@H](C=O)O[C@@H](F)S

| product | barrier (kcal/mol) | kind |
|---|---|---|
| C[C@@H]1O[C@@H](F)S[C@@H]1O | 35 |  |
| CC(C=O)OC=S.F | 40 | loss of hydrogen fluoride |
| C[C@@H]1O[C@@H](F)S[C@H]1O | 41 |  |
| CC(O)C=O.FC=S | 42 |  |
| C[C@H]1O[C@@H]1F.O=CS | 52 |  |
| C/C(=C\O)OC(F)S | 71 | [1,3] hydrogen shift |